Computed reactant, transition state and product (electronic energies, gas phase; machine-learned potential, ±2 kJ/mol)

CSC(C=O)N(C)C → C=S.CN(C)/C=C/O

Reactant (Å):
C -0.16 2.35 -1.53
S 0.85 0.98 -0.92
C -0.51 0.00 -0.11
C -1.26 -0.63 -1.25
O -2.24 -0.13 -1.75
N -0.06 -0.95 0.86
C 1.03 -1.80 0.42
C 0.28 -0.30 2.13
H -0.95 1.98 -2.17
H 0.50 2.99 -2.10
H -0.58 2.91 -0.70
H -1.17 0.72 0.36
H -0.84 -1.57 -1.65
H 1.97 -1.24 0.27
H 0.78 -2.30 -0.51
H 1.21 -2.56 1.18
H -0.57 0.27 2.48
H 1.15 0.36 2.03
H 0.51 -1.07 2.86

Transition state (Å), 163 kJ/mol above it:
C 0.01 2.54 -1.64
S 0.92 1.52 -0.67
C -0.75 -0.15 0.16
C -0.89 -0.23 -1.22
O -1.66 0.62 -1.84
N -0.09 -1.03 0.95
C 0.82 -1.97 0.33
C 0.28 -0.57 2.28
H -1.08 1.59 -1.88
H 0.34 2.68 -2.66
H -0.51 3.37 -1.18
H -1.35 0.59 0.67
H -0.32 -0.95 -1.80
H 1.65 -1.45 -0.17
H 0.29 -2.57 -0.40
H 1.21 -2.63 1.09
H -0.51 0.07 2.68
H 1.21 -0.01 2.27
H 0.39 -1.44 2.94

Product (Å), at 134 kJ/mol:
C 0.51 3.15 -1.32
S 1.39 1.98 -0.64
C -0.91 -0.30 0.12
C -0.80 -0.28 -1.21
O -1.56 0.61 -1.94
N -0.34 -1.22 0.99
C 0.61 -2.13 0.39
C 0.15 -0.62 2.22
H -1.13 0.75 -2.78
H 0.47 3.27 -2.40
H -0.08 3.84 -0.73
H -1.54 0.45 0.60
H -0.19 -0.97 -1.77
H 1.47 -1.60 -0.05
H 0.13 -2.71 -0.39
H 0.98 -2.81 1.15
H -0.63 -0.02 2.67
H 1.03 0.02 2.06
H 0.42 -1.41 2.92

Bond lengths, start to saddle to product (Å; atoms in order): C1-H9 1.09, 1.46, 3.25; S2-C3 1.86, 2.50, 3.33; O5-H9 2.51, 1.13, 0.96